Easiest reactions found, calculated (gas phase, electronic energies; products apart; closed-shell steps only; from a machine-learned potential)

reactant: C=C(O)N([O-])/C=C\[NH+]=O
product: C=C(O)N(O)/C=C\N=O
barrier: 10 ± 1 kcal/mol
reaction energy: 9 ± 1 kcal/mol

reactant: C=C(O)N([O-])/C=C\[NH+]=O
product: C=C(O)/[N+]([O-])=C/C=N\O
barrier: 61 ± 2 kcal/mol
reaction energy: -3 ± 1 kcal/mol

reactant: C#CN(O)C(=O)N=S
product: O=C=NSC=C=NO
barrier: 11 ± 2 kcal/mol
reaction energy: -41 ± 2 kcal/mol

reactant: CC1=NCC(C)(N)CN1
product: C=C1NCC(C)(N)CN1
barrier: 64 ± 1 kcal/mol
reaction energy: 12 ± 1 kcal/mol

reactant: CC1=NCC(C)(N)CN1
product: CC1=CNC(C)=NC1.N
barrier: 74 ± 1 kcal/mol
reaction energy: 13 ± 1 kcal/mol

reactant: CC1=NCC(C)(N)CN1
product: C.CC1=NCC(=N)CN1
barrier: 90 ± 2 kcal/mol
reaction energy: 18 ± 1 kcal/mol

reactant: CC1=NCC(C)(N)CN1
product: C.CC1(N)CN=C=NC1
barrier: 102 ± 1 kcal/mol
reaction energy: 56 ± 1 kcal/mol

reactant: CC1=NCC(C)(N)CN1
product: C/C=N/CC(C)(N)C=N
barrier: 104 ± 1 kcal/mol
reaction energy: 22 ± 1 kcal/mol